Easiest reactions found, calculated (gas phase, no zero-point energy; products apart; machine-learned potential)

CO[C@H]1N[C@H](N)CC1=S

| product | reaction energy (kcal/mol) | barrier (kcal/mol) |
|---|---|---|
| C=O.NC1CC(S)=CN1 | 15.0 ± 0.6 | 40.7 ± 0.6 |
| COC1N=CCC1=S.N | 15.5 ± 0.6 | 54.5 ± 0.6 |
| CO.NC1CC(=S)C=N1 | 11.3 ± 0.6 | 56.6 ± 0.6 |
| COC(N)C(=S)CC=N | 11.2 ± 0.6 | 62.0 ± 0.6 |
| CO[C@H]1N2[C@H](N)C[C@@]12S | 35.1 ± 0.6 | 73.2 ± 0.6 |

CC[C@H]1C(=O)[C@H](C)P1C

| product | reaction energy (kcal/mol) | barrier (kcal/mol) |
|---|---|---|
| C/C=P/C.CCC=C=O | 39.3 ± 0.7 | 50.7 ± 0.6 |
| CC/C=P(\C)=C(\C)C=O | 36.3 ± 0.6 | 70.5 ± 0.6 |
| CCC1C(O)=C(C)P1C | 10.4 ± 0.6 | 70.8 ± 0.6 |

CC(C)=NC1=CC=COC1C

| product | reaction energy (kcal/mol) | barrier (kcal/mol) |
|---|---|---|
| C/C=C(\C=C/C=O)N=C(C)C | 6.6 ± 0.8 | 32.3 ± 0.8 |
| CC(C)=NC1=C(C)OCC=C1 | 1.4 ± 0.8 | 47.6 ± 0.8 |
| CC(C)=NC1=C(C)O[C@H]2C[C@@H]12 | 12.9 ± 0.8 | 58.4 ± 0.8 |
| CC(C)=NC1=COC(C)C=C1 | 3.4 ± 0.8 | 69.5 ± 0.8 |

BrC1=CC12CC2

| product | reaction energy (kcal/mol) | barrier (kcal/mol) |
|---|---|---|
| BrC=C=C1CC1 | -20.0 ± 0.4 | 44.5 ± 2.0 |
| C#CC1(Br)CC1 | -27.5 ± 0.4 | 44.9 ± 2.0 |
| BrC1=C2CCC12 | 15.8 ± 0.4 | 52.2 ± 0.4 |
| C=CC1C=C1Br | -16.2 ± 0.4 | 70.2 ± 0.4 |
| C/C=C1C=C/1Br | -12.5 ± 0.4 | 70.3 ± 0.5 |